Loss of ammonia, calculated reaction energy and barrier (gas phase, electronic energies; products apart; closed-shell steps only; from a machine-learned potential, ±0.6 kcal/mol)

reaction energy, barrier in kcal/mol
NOC[C@@]12C[C@@H]1[C@@H]2Br | N.O=C[C@@]12C[C@@H]1[C@@H]2Br | -34.2 | 69.3
CC(=O)[C@@](C)(Br)OC[C@H](C)N | C=CCOC(C)(Br)C(C)=O.N | 19.5 | 79.0
NC1(O)BNOC1 | N.OC1=CONB1 | 3.6 | 71.8
C=C=C(CCC=C)C(N)(O)S | C=C=C(CCC=C)C(=O)S.N | -3.2 | 35.2
CC1(C)CCC(N)(N)O1 | CC1(C)CC=C(N)O1.N | 18.3 | 75.8
C=C(Cl)SNCN | C=NSC(=C)Cl.N | 14.4 | 49.7
CSC(C)(O)CCN | C=CC(C)(O)SC.N | 20.2 | 72.0
CC(=O)CCC(=N)OCC(N)=O | CC(=O)CCC(=N)OC=C=O.N | 51.6 | 82.5
COC(=N)CCN | C=CC(=N)OC.N | 14.3 | 58.6
C=C[C@@H](N)[C@@H](C)[C@@H](S)CC | C=C/C=C(\C)C(S)CC.N | 7.3 | 73.3